Addition, calculated (electronic energies, gas phase; relative to separate molecules; closed-shell steps only; machine-learned potential, ±4 kJ/mol)

(barrier, reaction energy; kJ/mol)
CC(S)/C=N/O.CC1(O)C=NO1>>C[C@@H](S)/C=N/O[C@@H]1NO[C@@]1(C)O  197  -49
CP1SC1C#N.N/C(=C\Cl)CS>>CP1S[C@@H]1/C=N/[C@@H](Cl)C(=N)CS  228  -16
CC1=C(N)C1.FC1=COCN1>>C[C@@]1([C@H]2OCN=C2F)C[C@H]1N  90  -267
C=CCCOC.CO/C(N)=C\N>>COCCCCN/C=C(/N)OC  252  -74
C1=NCSN=N1.S=C1CON1>>C1=NCSN(SC2=CON2)N1  135  5
C/C=C/C(=N)S.N=CSC(=O)O>>CC(CC(=N)S)OC(=O)SC=N  148  -49
CC1N=C1Br.NC1=CNOC1>>C[C@@H]1N[C@@]1(Br)[C@@H]1NOCC1=N  46  -160
C/N=C(\S)NS.N=C(Cl)C1=C(Cl)OO1>>C=N[C@@](S)(NS)[C@@]1(C(=N)Cl)OO[C@@H]1Cl  154  -57
CC(=C=O)N=S.CC(C)(Cl)NF>>C/C(=N\S)C(=O)N(F)C(C)(C)Cl  157  -156
C=C(N)PF.O/C(F)=C\S>>C[C@@](N)(PF)[C@](O)(F)C=S  100  -89
CC1=C(N)C1.FC1=COCN1>>C[C@@H]1C[C@@]1(N)[C@@H]1OCN=C1F  67  -266
SCSC1=CC1.[C]1COC=N1>>SCSC1=C[C@@H]1[C@H]1COC=N1  36  -339
CC(=O)NC=S.CC[SiH](C)S>>CC[Si@@H](C)S[C@](C)(O)NC=S  140  9
C=C=NC1C=C1.FC1=NOCN1>>C=C=N[C@@H]1C[C@H]1N1OCN=C1F  110  -191
C=C=NCCN.SC1=COCO1>>C=C(NCCN)SC1=COCO1  115  -127